Calculated reactions, lowest barriers found (gas phase, electronic energies; products apart; closed-shell steps only)

reaction, barrier, reaction energy (kcal/mol)
CC(C)[C@@]1(CN)CC[C@H]1C -> C=C(CN)C(C)C.C=CC | 64.5 ± 2.1 | +18.6 ± 0.7
CC(C)[C@@]1(CN)CC[C@H]1C -> C=C(C)C(C)(CN)C(C)C | 83.4 ± 2.1 | -4.2 ± 0.7
CC(C)[C@@]1(CN)CC[C@H]1C -> C=N.CC(C)[C@H]1CC[C@H]1C | 103.2 ± 0.7 | +20.2 ± 0.7
C=C(C)/N=C1/OCC1F -> C=C(C)N=C=O.C=CF | 47.4 ± 2.1 | -9.3 ± 0.6
C[C@@]1(N=O)N[C@@H](O)CS1 -> C/C(=N/O)NC(O)C=S | 38.6 ± 0.6 | -1.8 ± 0.7
C[C@@]1(N=O)N[C@@H](O)CS1 -> CC(N)(N=O)SCC=O | 45.1 ± 0.7 | +10.9 ± 0.6
C[C@@]1(N=O)N[C@@H](O)CS1 -> CC1=NC(O)CS1.N=O | 46.0 ± 2.1 | +17.3 ± 2.1
C[C@@]1(N=O)N[C@@H](O)CS1 -> CC1(N=O)N=CCS1.O | 55.0 ± 0.6 | +10.8 ± 0.7
C[C@@]1(N=O)N[C@@H](O)CS1 -> C[C@]1([S-])N[C@@H](O)C[N+]1=O | 63.8 ± 0.7 | +13.8 ± 0.6
C/C=C(N)\N=C(\C)Cl -> C=C/C(N)=N\C(C)Cl | 37.5 ± 0.6 | -1.4 ± 0.6
C/C=C(N)\N=C(\C)Cl -> C[C@@H]1C(N)=N[C@@]1(C)Cl | 42.4 ± 0.6 | -2.5 ± 0.6
C/C=C(N)\N=C(\C)Cl -> CCC(=N)/N=C(/C)Cl | 60.7 ± 0.6 | -6.8 ± 0.6
C/C=C(N)\N=C(\C)Cl -> C=C(Cl)N/C(N)=C\C | 71.0 ± 0.6 | +8.8 ± 0.6
C/C=C(N)\N=C(\C)Cl -> C/C(Cl)=N/C1(N)CC1 | 73.8 ± 0.6 | +11.2 ± 0.6
FC1(Cl)CONS1 -> N=[S+]C(F)(Cl)C[O-] | 35.3 ± 2.1 | +33.9 ± 2.1
FC1(Cl)CONS1 -> Cl.FC1=CONS1 | 46.7 ± 0.5 | +24.0 ± 0.5
FC1(Cl)CONS1 -> FC(=S)CONCl | 56.6 ± 0.5 | +21.5 ± 0.5
FC1(Cl)CONS1 -> ClC1=CONS1.F | 67.1 ± 0.5 | +14.0 ± 0.5
FC1(Cl)CONS1 -> FC(=S)CCl.N=O | 67.9 ± 0.5 | +23.7 ± 0.5
CPC(C)CF -> C=C(C)PC.F | 60.8 ± 0.5 | +10.9 ± 0.4
CPC(C)CF -> C=CC.CPF | 62.4 ± 0.5 | +2.2 ± 0.4
CPC(C)CF -> CC1CP1C.F | 64.7 ± 0.4 | +7.6 ± 0.4
CPC(C)CF -> CPCC(C)F | 70.5 ± 0.4 | -3.6 ± 0.4
CPC(C)CF -> C/C=P/C.CF | 85.7 ± 0.4 | +24.3 ± 0.4
CPC(C)CF -> C/C=P\C.CF | 86.3 ± 0.4 | +24.9 ± 0.4
CPC(C)CF -> C.C/P=C/CF | 89.1 ± 2.0 | +20.5 ± 0.4
CPC(C)CF -> C=CPC.CF | 103.6 ± 0.4 | +27.1 ± 0.4
C[C@@H](N)[C@H](S)CNC=O -> C[C@@H](N)[C@H]1CN[C@@H](O)S1 | 38.8 ± 0.6 | +10.5 ± 0.6
C[C@@H](N)[C@H](S)CNC=O -> C[C@@H](NC=O)[C@H](S)CN | 64.3 ± 0.6 | +3.6 ± 0.6
C[C@@H](N)[C@H](S)CNC=O -> CC(N)/C=C\NC=O.S | 76.2 ± 0.7 | +19.2 ± 0.6
C[C@@H](N)[C@H](S)CNC=O -> CCN.O=CNCC=S | 76.8 ± 0.7 | +28.5 ± 0.6
C[C@@H](N)[C@H](S)CNC=O -> CC=N.O=CNC[CH-][SH2+] | 84.7 ± 0.6 | +89.0 ± 0.6
C[C@@H](N)[C@H](S)CNC=O -> C[C@@H](N)[C@H](S)CN.[C-]#[O+] | 89.9 ± 0.6 | +18.1 ± 0.6
C[C@@H](N)[C@H](S)CNC=O -> C[C@@]1(N)[C@H](S)CN[C@H]1O | 94.3 ± 0.6 | +9.6 ± 0.6
C=C/C=C\C=C/O -> C=CC/C=C\C=O | 31.3 ± 0.3 | -0.6 ± 0.3
C=C/C=C\C=C/O -> C/C=C\C=C=CO | 45.6 ± 0.3 | +17.4 ± 0.3
C=C/C=C\C=C/O -> O/C=C\C1C=CC1 | 50.1 ± 0.3 | +14.8 ± 0.3
C=C/C=C\C=C/O -> OC1C=CC=CC1 | 55.0 ± 2.0 | -15.0 ± 0.3
C=C/C=C\C=C/O -> C1=CCCOC=C1 | 56.4 ± 0.3 | -7.3 ± 0.3